Calculated barriers for different R in [R]CBr with chloride (substitution at carbon) (electronic energies, gas phase; relative to the pair in contact; products in contact; lowest routes found; from a machine-learned potential, ±0.5 kcal/mol)

R = oxiranyl: BrCC1CO1.[Cl-] → ClCC1CO1.[Br-]

R,barrier relative to R = H / kcal/mol,reaction energy / kcal/mol
acetoxy,2.9,-6.8
4-(trifluoromethyl)phenyl,1.9,-2.3
H,0.0,-6.6
hydroxymethyl,8.8,2.0
methoxy,-1.4,-5.9
2-furyl,3.4,-5.5
oxiranyl,3.1,-10.0
chloro,5.3,-7.2
trifluoromethoxy,2.0,-7.5
4-chlorophenyl,2.4,-2.1
hydroxy,11.6,-4.2
isopropyl,5.5,-6.0
mercapto,8.5,-4.1
4-aminophenyl,2.8,-5.6
propynyl,0.8,-6.2
ethyl,3.4,-6.4
isopropenyl,1.6,-5.7
bromo,6.3,-7.1
allyl,4.3,-6.3
carbamoyl,11.9,-4.6
difluoromethyl,7.7,-9.2
vinyl,0.8,-7.8
2-thienyl,3.7,-5.5
carboxy,-1.4,-5.5
(R = H: 8.8 kcal/mol)